Computed reactions, easiest found (gas phase, electronic energies; reactants and products apart; closed-shell steps only)

N[C@]12C[C@H]1C(=O)C(Br)=C2Cl

| product | barrier (kcal/mol) | reaction energy (kcal/mol) |
|---|---|---|
| [NH2+]=C1CC=C([O-])C(Br)=C1Cl | 33.9 ± 2.2 | +18.2 ± 2.1 |
| N=C1CC=C(O)C(Br)=C1Cl | 68.6 ± 0.7 | -4.7 ± 0.7 |
| NC1=C(Cl)C(Br)C(=O)C=C1 | 69.1 ± 0.8 | -16.8 ± 0.7 |
| N=C1CC1C(=O)/C(Br)=C/Cl | 109.5 ± 0.7 | +30.8 ± 0.7 |

C1=N[C@]23O[C@]12S3.O=CC12ON1C(=S)CS2

| product | barrier (kcal/mol) | reaction energy (kcal/mol) |
|---|---|---|
| O=CC12ON1C(=S)C[S+]2c1ncc([S-])o1 | 6.2 ± 1.1 | -73.6 ± 1.1 |

C#CCC(=S)C(C)OC

| product | barrier (kcal/mol) | reaction energy (kcal/mol) |
|---|---|---|
| COC(C)c1cccs1 | 38.8 ± 0.6 | -52.0 ± 0.6 |
| C#CC/C(S)=C\C.C=O | 45.0 ± 0.7 | +12.5 ± 0.6 |
| CO[C@H](C)[C@@H]1C=C=CS1 | 47.0 ± 0.6 | +24.8 ± 2.1 |

CC(=O)C(S)CN

| product | barrier (kcal/mol) | reaction energy (kcal/mol) |
|---|---|---|
| C=C(S)C(C)=O.N | 53.0 ± 0.5 | +12.8 ± 0.5 |
| CC(=O)C(N)CS | 67.1 ± 0.5 | 0.0 ± 0.5 |
| CC(=O)C=S.CN | 68.0 ± 0.5 | +28.7 ± 0.5 |
| C/C(O)=C(\S)CN | 68.1 ± 0.5 | +11.5 ± 0.5 |
| CC=O.NCC=S | 80.5 ± 2.1 | +30.7 ± 0.5 |

F[C@H]1COS[C@@H]1Cl

| product | barrier (kcal/mol) | reaction energy (kcal/mol) |
|---|---|---|
| F[C@@H]1SOC[C@H]1Cl | 54.2 ± 0.5 | -1.3 ± 0.5 |
| ClC1=CCOS1.F | 69.6 ± 0.5 | +14.6 ± 0.5 |
| OCC(F)C(=S)Cl | 76.6 ± 2.1 | -5.4 ± 0.5 |

CS/C=C\C=O.[CH2-][S+](C)C

| product | barrier (kcal/mol) | reaction energy (kcal/mol) |
|---|---|---|
| CSC(/C=C/[O-])C[S+](C)C | 11.6 ± 0.7 | -11.8 ± 0.7 |

CC/C(=C\PO)C(C)N

| product | barrier (kcal/mol) | reaction energy (kcal/mol) |
|---|---|---|
| CC[C@]1([C@H](C)N)CP1O | 48.3 ± 2.1 | -6.4 ± 0.6 |
| CC[C@@H]([C@H]1OP1)[C@H](C)N | 69.9 ± 0.6 | +14.7 ± 0.6 |
| CCC(=C=P)C(C)N.O | 70.0 ± 0.6 | +34.6 ± 0.6 |
| CC[C@]1(CPO)N[C@H]1C | 71.9 ± 0.6 | +8.7 ± 0.6 |
| C.C=C(/C=P/O)C(C)N | 72.7 ± 0.6 | +12.6 ± 0.6 |

NC(N)C#CC/C=N\O

| product | barrier (kcal/mol) | reaction energy (kcal/mol) |
|---|---|---|
| C#CC/C=N\O.N=CN | 56.8 ± 0.6 | +10.3 ± 0.6 |
| N.N=CC#CC/C=N\O | 57.5 ± 0.6 | +11.6 ± 0.6 |
| NC(N)C#CC/C=[NH+]\[O-] | 59.0 ± 0.6 | +10.0 ± 0.6 |
| NC(N)/C=C1\CC=NO1 | 59.4 ± 0.6 | -26.6 ± 0.6 |